Ring opening, calculated (gas phase, no zero-point energy; closed-shell steps only)

(barrier, reaction energy; kJ/mol)
FC1=CSCN1>>C=[S+][CH-]C(=N)F  221 ± 2  111 ± 2
C=C(C1=CCC1)C(N)CN>>C=CC(=C)C(=C)C(N)CN  166 ± 3  -20 ± 3
CCC(Cl)CC1=CN(C)C1>>C=C(/C=N/C)CC(Cl)CC  121 ± 3  -79 ± 3
COCN1NC1(F)S>>COC/[N+]([NH-])=C(\F)S  189 ± 2  45 ± 2
CBNC1=CC1>>C=C[C]NBC  128 ± 2  56 ± 2
CCC1(Cl)CN=C1O>>C=N/C(O)=C(/Cl)CC  162 ± 2  5 ± 2
FC1=CSCN1>>C=[NH+]/C(F)=C\[S-]  121 ± 2  86 ± 2
OC#CN1NC(O)S1>>OC#C/N=[NH+]/C(O)[S-]  79 ± 9  0 ± 2
BC1CNC(=O)C1>>[BH2-]=CCC(=O)[NH+]=C  311 ± 3  243 ± 2
OP(CCl)C1=CC1>>C=CC#P(O)CCl  129 ± 2  90 ± 2
C[C@H]1C=C[C@@]2(O/C2=C/S)[C@H]1N>>C[C@H]1C=C/C(=C(/[O-])C=[SH+])[C@H]1N  80 ± 9  -11 ± 9
CP1[C@H]2C(C=S)=N[C@H]21>>CP1=CN=C(C=S)C=1  148 ± 9  -155 ± 2